Substituent effects on [R]C=CC=CN ([1,3] hydrogen shift), calculated (electronic energies, gas phase; closed-shell steps only; lowest routes found; ±0.6 kcal/mol)

R = isopropenyl: C=C(C)/C=C/C=C/N → C=C(C)/C=C/CC=N

barrier, kcal/mol
N/C=C/C=C/B(O)O → N=CC/C=C/B(O)O: 66
COC(=O)/C=C/C=C/N → COC(=O)/C=C/CC=N: 66
N/C=C/C=C/Br → N=CC/C=C/Br: 66
CC(=O)O/C=C/C=C/N → CC(=O)O/C=C/CC=N: 67
CC#C/C=C/C=C/N → CC#C/C=C/CC=N: 67
CP(C)/C=C/C=C/N → CP(C)/C=C/CC=N: 67
N/C=C/C=C/OC(F)(F)F → N=CC/C=C/OC(F)(F)F: 67
N/C=C/C=C/C(N)=O → N=CC/C=C/C(N)=O: 67
COC/C=C/C=C/N → COC/C=C/CC=N: 67
C=C(C)/C=C/C=C/N → C=C(C)/C=C/CC=N: 67
N/C=C/C=C/Cc1ccccc1 → N=CC/C=C/Cc1ccccc1: 67
C/C=C/C=C/N → C/C=C/CC=N: 67
N/C=C/C=C/C(F)F → N=CC/C=C/C(F)F: 67
N/C=C/C=C/CC(=O)O → N=CC/C=C/CC(=O)O: 69
N/C=C/C=C/CN → N=CC/C=C/CN: 69
N/C=C/C=C/CCO → N=CC/C=C/CCO: 69